Isomers by computed energy, kcal/mol (gas phase, no zero-point energy; best shapes found; machine-learned potential)

| isomer | energy |
|---|---|
| O=CC(=C=S)C=O | 0.0 |
| O=CC1=COC1=S | 22.2 ± 0.5 |
| O=C([S-])C1=C[O+]=C1 | 69.8 ± 2.1 |

---

| isomer | energy |
|---|---|
| CC#CC#CCCC#N | 0.0 |
| CC#C/C=C1\CC1C#N | 9.0 ± 0.6 |
| CC#CC#CCC=C=N | 27.6 ± 0.6 |
| C#C/C(C#CC)=N\C=C | 28.6 ± 0.6 |
| CC#CC1=CCC=C=N1 | 33.7 ± 0.6 |
| C=C=NC(=C=C)C#CC | 35.9 ± 0.6 |

---

| isomer | energy |
|---|---|
| CC#CC#CCC(=O)O | 0.0 |
| C=C=C=C=CCC(=O)O | 9.5 ± 0.4 |
| CC#CC#CC=C(O)O | 14.9 ± 0.4 |

---

| isomer | energy |
|---|---|
| CCC/C=C\C#CS(C)(=O)=O | 0.0 |
| CS(=O)(=O)C#CCC1CCC1 | 6.9 ± 0.8 |
| CS(=O)(O)=C=C=CC1CCC1 | 46.8 ± 0.8 |
| C=S(=O)(O)C#CCC1CCC1 | 54.2 ± 0.8 |
| C=C=C=S(C)(=O)OC1CCC1 | 54.5 ± 0.8 |
| CS(=O)(O)=C=C1CC12CCC2 | 59.9 ± 0.8 |

---

| isomer | energy |
|---|---|
| N#CCC#COc1ccccc1 | 0.0 |
| N#C/C=C\[C]Oc1ccccc1 | 20.0 ± 0.8 |
| N#CCC1=[C-][O+]=C2C=CC=CC12 | 40.1 ± 0.9 |
| C(#CC1C=N1)Oc1ccccc1 | 40.9 ± 0.8 |

---

| isomer | energy |
|---|---|
| C#CCCF | 0.0 |
| C#CC(C)F | 0.2 ± 0.3 |
| C=C=CCF | 0.3 ± 0.3 |
| FC=C1CC1 | 5.8 ± 0.3 |
| C=C1CC1F | 8.8 ± 0.3 |

---

| isomer | energy |
|---|---|
| CS(=O)(=O)C#CCc1ccc(C#N)cc1 | 0.0 |
| N#Cc1ccc(C/C=C2/CS2(=O)=O)cc1 | 8.7 ± 1.1 |
| C=S(=O)(O)C#CCc1ccc(C#N)cc1 | 46.9 ± 1.1 |

---

| isomer | energy |
|---|---|
| NC1=CC2C=CC=C2C=C1 | 0.0 |
| C#CCc1ccc(N)cc1 | 3.1 ± 0.7 |
| C#CCC1=CCC(=N)C=C1 | 29.4 ± 0.7 |
| C#C[C@@H]1[C@H]2C=C(N)C=C[C@@H]12 | 37.6 ± 0.7 |
| C#CCC1=C[C@@H]2N[C@@H]2C=C1 | 46.7 ± 0.7 |
| N[C@]12C=C[C@@]3(C=C1)CC3=C2 | 60.7 ± 0.8 |

---

| isomer | energy |
|---|---|
| C1CCC2CON=C2C1 | 0.0 |
| CC1=C(N=O)CCCC1 | 18.5 ± 0.6 |
| CC12CCCCC1=NO2 | 19.7 ± 0.7 |

---

| isomer | energy |
|---|---|
| CC(=O)OCC(C)=C=S=O | 0.0 |
| CC(=O)OCC#CS(C)=O | 17.0 ± 0.7 |
| C=C(O)OCC#CS(C)=O | 44.2 ± 0.7 |
| CC(=O)OCC12C#S1(C)O2 | 53.1 ± 0.7 |
| C[S+]1[C-]=C2COC(C)(O2)O1 | 63.8 ± 0.7 |